Isomers, calculated energies in eV (gas phase, electronic energies; best shapes found; machine-learned potential)

CC(=O)OOC(Cl)SF  0.00
C[C@]1(F)OO[C@H](Cl)SO1  0.01 ± 0.03
C[C@]1(OF)OO[C@H](Cl)S1  2.87 ± 0.03

---

CS/C=c1\o/c(=C/O)c(=N)s1  0.00
CS/C=C1\O[C@H](C#N)[C@@H](O)S1  0.03 ± 0.03
CSCC(=S)O/C(C#N)=C/O  0.27 ± 0.03
CS/C=C(/S)O/C(C#N)=C/O  0.70 ± 0.03
CSC(N=C=C=CO)C(=O)S  1.23 ± 0.03
CS/C=C(/S)OC(=C=N)C=O  1.43 ± 0.03
CS/C=C([S-])\[O+]=C(\C#N)CO  1.92 ± 0.09

---

C[C@H]1C[C@H](BO)CON1  0.00
CN[C@H]1C[C@@]2([BH2-][OH+]2)CO1  1.01 ± 0.03
C[C@H]1C[C@@]2([BH2-][OH+]2)CON1  2.04 ± 0.03

---

O/C(CF)=N\C(=S)Cl  0.00
O=C(CF)/N=C(\S)Cl  0.03 ± 0.02
O/C(=C\F)NC(=S)Cl  0.35 ± 0.02

---

CNC(=N)C=N  0.00
CN[C]NC=N  1.04 ± 0.02
CN[C@@]12N[C@@H]1N2  3.10 ± 0.02

---

C#CC(F)=S  0.00
FC#CC=S  0.90 ± 0.02
F[C]C1=CS1  3.18 ± 0.02
FC1=C2[CH-][S+]12  3.28 ± 0.02